Computed activation energies (electronic energies, gas phase; relative to separate molecules; closed-shell steps only)

reactant: C=C=CC(S)(Br)N=C
product: Br.C#C/C=C(\S)N=C
barrier: 28.8 ± 0.6 kcal/mol

reactant: C=C=CC(S)(Br)N=C
product: C#CCC/N=C(/S)Br
barrier: 31.6 ± 0.6 kcal/mol

reactant: C=C=CC(S)(Br)N=C
product: Br.C=C=CC(=S)N=C
barrier: 33.0 ± 0.6 kcal/mol

reactant: C=C=CC(S)(Br)N=C
product: C#CCC/N=C(\S)Br
barrier: 33.2 ± 0.6 kcal/mol

reactant: C=C=CC(S)(Br)N=C
product: C=C=CC([S-])(Br)[NH+]=C
barrier: 33.6 ± 0.6 kcal/mol

reactant: C=C=CC(S)(Br)N=C
product: C#CC.C=NC(=S)Br
barrier: 42.3 ± 0.6 kcal/mol

reactant: C=C=CC(S)(Br)N=C
product: C#N.C=C/C=C(\S)Br
barrier: 46.9 ± 0.6 kcal/mol

reactant: C=C=CC(S)(Br)N=C
product: C#N.C=C/C=C(/S)Br
barrier: 46.9 ± 0.6 kcal/mol

reactant: C=C=CC(S)(Br)N=C
product: C#C[C@@H]1N(C)[C@@]1(S)Br
barrier: 52.5 ± 0.6 kcal/mol

---

reactant: C[Si](C)(C)[C@@H]1C=CCC[C@@H]1C=O
product: C[Si](C)(C)O[C@@H]1[C@@H]2C=C[C@H]1CC2
barrier: 43.4 ± 0.8 kcal/mol

reactant: C[Si](C)(C)[C@@H]1C=CCC[C@@H]1C=O
product: C[Si](C)(C)/C=C/C1CCC=CO1
barrier: 49.2 ± 0.8 kcal/mol

reactant: C[Si](C)(C)[C@@H]1C=CCC[C@@H]1C=O
product: C[SiH](C)C.O=CC1C=CC=CC1
barrier: 63.2 ± 0.9 kcal/mol

---

reactant: [C-]#[N+]C(=C=O)C=O
product: [C-]#[N+]C1=COC1=O
barrier: 14.4 ± 0.5 kcal/mol

reactant: [C-]#[N+]C(=C=O)C=O
product: N#CC(=C=O)C=O
barrier: 33.9 ± 0.5 kcal/mol

reactant: [C-]#[N+]C(=C=O)C=O
product: [C-]#[N+]C([C]O)=C=O
barrier: 79.1 ± 0.5 kcal/mol

reactant: [C-]#[N+]C(=C=O)C=O
product: O=C=C1N[C]C1=O
barrier: 85.1 ± 0.6 kcal/mol

---

reactant: CCSC1=NS1.S=C1CCS1
product: CCSC1=NS1.SC1=CCS1
barrier: 52.2 ± 0.8 kcal/mol

---

reactant: N=C=C(N)/C=C/C1CC1
product: N#C/C(N)=C\CC1CC1
barrier: 32.1 ± 0.7 kcal/mol

reactant: N=C=C(N)/C=C/C1CC1
product: N=CC(=N)/C=C/C1CC1
barrier: 45.0 ± 0.6 kcal/mol

reactant: N=C=C(N)/C=C/C1CC1
product: N[C]/C(N)=C\C=C1CC1
barrier: 63.4 ± 0.6 kcal/mol

---

reactant: CC(=O)CC1CC=CCC1
product: C[C@@]1(O)C[C@@H]2CC=C[C@H]1C2
barrier: 46.8 ± 0.4 kcal/mol

reactant: CC(=O)CC1CC=CCC1
product: C[C@@]1(O)C[C@@H]2C=C[C@H]1CC2
barrier: 55.0 ± 0.4 kcal/mol

reactant: CC(=O)CC1CC=CCC1
product: C=CC=C.C=CCC(C)=O
barrier: 68.9 ± 0.4 kcal/mol

reactant: CC(=O)CC1CC=CCC1
product: C=C1CC=CCC1.CC=O
barrier: 74.5 ± 0.4 kcal/mol

reactant: CC(=O)CC1CC=CCC1
product: CC(=O)C[C@]12CC[C@H]1CC2
barrier: 85.5 ± 2.0 kcal/mol

reactant: CC(=O)CC1CC=CCC1
product: C=CCC(C=C)CC(C)=O
barrier: 92.3 ± 2.0 kcal/mol

reactant: CC(=O)CC1CC=CCC1
product: CC/C=C\C/C=C/C(C)=O
barrier: 95.7 ± 0.4 kcal/mol

---

reactant: N/C(CO)=C(/N)CS
product: N=C(CO)C(N)CS
barrier: 38.2 ± 0.6 kcal/mol

reactant: N/C(CO)=C(/N)CS
product: C=C(N)C(=N)CS.O
barrier: 38.9 ± 0.6 kcal/mol

reactant: N/C(CO)=C(/N)CS
product: N=C(CS)C(N)CO
barrier: 66.3 ± 0.6 kcal/mol

---

reactant: C/C=N\CCSCC
product: C/C=N\CCS.C=C
barrier: 76.9 ± 0.6 kcal/mol

reactant: C/C=N\CCSCC
product: C=CN=C.CCSC
barrier: 80.2 ± 0.6 kcal/mol

reactant: C/C=N\CCSCC
product: CCC(C)N1CCS1
barrier: 81.2 ± 2.1 kcal/mol

---

reactant: O=NC(N=O)=C(F)C1CC1
product: O=N/C(=N/O)C(F)=C1CC1
barrier: 21.4 ± 0.7 kcal/mol

---

reactant: C/C=C(/C)N(O)POC
product: C/C=C(/C)N=[PH](O)OC
barrier: 47.2 ± 2.1 kcal/mol

---

reactant: BrC1CC=CCC1
product: Br.C1=CCCC=C1
barrier: 51.4 ± 0.5 kcal/mol

reactant: BrC1CC=CCC1
product: Br.C1=CCC=CC1
barrier: 53.5 ± 0.5 kcal/mol

reactant: BrC1CC=CCC1
product: C=CCC(Br)C=C
barrier: 74.2 ± 2.1 kcal/mol

reactant: BrC1CC=CCC1
product: C=CCC/C=C/Br
barrier: 91.9 ± 0.5 kcal/mol

reactant: BrC1CC=CCC1
product: C=CCC/C=C\Br
barrier: 95.6 ± 0.5 kcal/mol

---

reactant: CCCC(C)C(O)=C=C(C)C
product: CCCC(C)C(=O)C=C(C)C
barrier: 46.2 ± 0.4 kcal/mol

reactant: CCCC(C)C(O)=C=C(C)C
product: C/C=C(\O)C=C(C)C.C=CC
barrier: 49.4 ± 0.5 kcal/mol

reactant: CCCC(C)C(O)=C=C(C)C
product: C=CCCC.CC(C)C#CO
barrier: 67.7 ± 0.5 kcal/mol

reactant: CCCC(C)C(O)=C=C(C)C
product: C.CC#CC(=O)C(C)CCC
barrier: 79.0 ± 0.4 kcal/mol

reactant: CCCC(C)C(O)=C=C(C)C
product: CC(C)=C=C=O.CCCCC
barrier: 89.6 ± 2.1 kcal/mol